Lowest calculated barriers found (electronic energies, gas phase; relative to separate molecules)

reactant: C#C/C=C\O.C1=CCC=C1
product: C#C[C@@H]1[C@H](O)[C@@H]2C=C[C@H]1C2
reaction energy: -87 ± 2 kJ/mol
barrier: 93 ± 2 kJ/mol

reactant: C#C/C=C\O.C1=CCC=C1
product: C#C[C@@H](C=O)[C@@H]1C=CCC1
reaction energy: -85 ± 2 kJ/mol
barrier: 121 ± 2 kJ/mol

reactant: C#C/C=C\O.C1=CCC=C1
product: C#CC(C=O)C1CC=CC1
reaction energy: -86 ± 2 kJ/mol
barrier: 138 ± 2 kJ/mol

reactant: C#C/C=C\O.C1=CCC=C1
product: O[C@@H]1C=C=C[C@@H]2C=CC[C@@H]21
reaction energy: -30 ± 2 kJ/mol
barrier: 141 ± 2 kJ/mol

reactant: C#C/C=C\O.C1=CCC=C1
product: C#CC(CO)C1C=CC=C1
reaction energy: -62 ± 2 kJ/mol
barrier: 163 ± 2 kJ/mol

---

reactant: F.O/C=C\OC(F)(F)F
product: OC(F)COC(F)(F)F
reaction energy: -78 ± 3 kJ/mol
barrier: 169 ± 3 kJ/mol

---

reactant: C=NC(CC)C(=C=N)C(=C)C
product: CCC1NCCC(C)=C1C#N
reaction energy: -187 ± 3 kJ/mol
barrier: 146 ± 3 kJ/mol

reactant: C=NC(CC)C(=C=N)C(=C)C
product: C=C(C)C(C#N)/C(CC)=N\C
reaction energy: -96 ± 3 kJ/mol
barrier: 316 ± 3 kJ/mol

---

reactant: C1N[C-]2[S+]3OC123
product: O=C1CNC1=S
reaction energy: -355 ± 2 kJ/mol
barrier: 82 ± 9 kJ/mol

reactant: C1N[C-]2[S+]3OC123
product: [C]1OSC12CN2
reaction energy: +34 ± 2 kJ/mol
barrier: 110 ± 2 kJ/mol

reactant: C1N[C-]2[S+]3OC123
product: C=C1OSC1=N
reaction energy: -251 ± 2 kJ/mol
barrier: 127 ± 2 kJ/mol